Lowest calculated barriers found (gas phase, no zero-point energy; products apart; from a machine-learned potential)

**C=CBC(O)CO**

| product | barrier (eV) | reaction energy (eV) |
|---|---|---|
| C=CB(CO)CO | 0.97 ± 0.02 | -0.20 ± 0.02 |
| C=CBC(=C)O.O | 2.29 ± 0.02 | +0.08 ± 0.02 |
| B=CC.O=CCO | 2.40 ± 0.02 | +1.65 ± 0.02 |

**NCC1C=NC1**

| product | barrier (eV) | reaction energy (eV) |
|---|---|---|
| C=N/C=C/CN | 1.52 ± 0.02 | -0.27 ± 0.02 |
| C=N/C=C\CN | 1.67 ± 0.02 | -0.26 ± 0.02 |
| C#N.C=CCN | 2.23 ± 0.09 | -0.03 ± 0.02 |
| C1=CNC1.C=N | 2.24 ± 0.02 | +1.35 ± 0.02 |
| C1N[C@@H]2NC[C@H]12 | 2.88 ± 0.02 | +0.49 ± 0.02 |
| [C-]#[N+]CCCN | 3.29 ± 0.02 | -0.43 ± 0.02 |

**C#CC([SiH3])(NC=C)SN=C**

| product | barrier (eV) | reaction energy (eV) |
|---|---|---|
| C=CNC([SiH3])=C=CCN=S | 0.95 ± 0.03 | +0.23 ± 0.09 |
| C=NSC([SiH3])=C=CCC=N | 1.27 ± 0.03 | -0.76 ± 0.03 |
| C=C=C([SiH3])SN=C.C=C=N | 2.33 ± 0.03 | +0.55 ± 0.03 |
| C=NSC1([SiH3])C=C1CC=N | 2.40 ± 0.09 | +0.07 ± 0.03 |
| C=CN1C(=C)C1([SiH3])SN=C | 3.64 ± 0.03 | +0.02 ± 0.03 |

**CN[C@]1(F)CC[C@](O)(S)C1**

| product | barrier (eV) | reaction energy (eV) |
|---|---|---|
| C/N=C1/CCC(O)(S)C1.F | 1.64 ± 0.03 | +0.56 ± 0.03 |
| CNC1=CCC(O)(S)C1.F | 1.78 ± 0.03 | +0.66 ± 0.03 |
| CNC1(F)CCC(=S)C1.O | 1.94 ± 0.03 | +0.42 ± 0.03 |
| CNC1(F)CCC(=O)C1.S | 2.08 ± 0.03 | +0.29 ± 0.03 |
| CNC(C)(F)CCC(=O)S | 3.72 ± 0.03 | -0.13 ± 0.03 |